Lowest calculated barriers found (electronic energies, gas phase; relative to separate molecules; products apart, ions in contact; closed-shell steps only; machine-learned potential, ±4 kJ/mol)

reaction, barrier, reaction energy (kJ/mol)
C=CCS(=O)(=O)Cl.C=CN(C)C>>C=CC=S(=O)([O-])Cl.CC=[N+](C)C  87  68
C=CCS(=O)(=O)Cl.C=CN(C)C>>CC(C/C=C\S(=O)(=O)Cl)N(C)C  106  -65
C=CCS(=O)(=O)Cl.C=CN(C)C>>C=CC=S(=O)(Cl)OCCN(C)C  263  129
C=CN(C)C.O=S(=O)(Cl)CBr>>CN(C)CCOS(=O)(Cl)=CBr  271  141
C=CN(C)C.O=S(=O)(Cl)CBr>>C=COS(=O)(CBr)=[N+](C)C.[Cl-]  346  147
CC(=O)O.O=C(O)CS(=O)(=O)Cl>>CC(=O)OC(O)(O)CS(=O)(=O)Cl  51  -6
CC(=O)O.O=C(O)CS(=O)(=O)Cl>>C=S(=O)(Cl)OC(C)(O)OC(=O)O  251  187
CC(=O)O.O=C(O)CS(=O)(=O)Cl>>C.O=C(O)CS(=O)(=O)Cl.O=C=O  303  -28